Calculated start, saddle point and product (gas phase, no zero-point energy; from a machine-learned potential, ±0.5 kcal/mol)

CC/C=C/C(=O)OCc1ccco1 → CC[C@H]1C=C2OC[C@]3(OC=C[C@H]13)O2

Start (Å)
C 0.632 1.639 1.561
C 0.299 1.387 0.294
C -0.644 0.298 -0.026
O -1.190 -0.425 0.768
O -0.834 0.214 -1.364
C -1.707 -0.836 -1.783
C 1.564 2.715 2.004
C 0.863 3.724 2.913
C -0.971 -2.126 -1.860
C 0.339 -2.445 -1.996
C 0.395 -3.878 -2.023
C -0.883 -4.308 -1.907
O -1.734 -3.248 -1.803
H 0.175 1.024 2.330
H 0.702 1.953 -0.534
H -2.543 -0.933 -1.094
H -2.071 -0.526 -2.760
H 1.993 3.217 1.137
H 2.389 2.257 2.555
H 0.059 4.230 2.381
H 0.430 3.228 3.780
H 1.565 4.476 3.270
H 1.158 -1.752 -2.059
H 1.268 -4.500 -2.115
H -1.341 -5.278 -1.880

Saddle point (Å), 70.1 kcal/mol above the start
C 0.292 0.561 0.655
C -0.509 1.605 0.090
C -1.755 1.104 -0.255
O -2.220 0.074 0.295
O -2.144 1.242 -1.584
C -2.002 -0.107 -2.100
C 1.762 0.822 0.864
C 1.997 1.675 2.106
C -1.212 -0.949 -1.129
C 0.157 -0.771 -0.660
C 0.470 -2.110 -0.129
C -0.615 -2.875 -0.276
O -1.624 -2.213 -0.949
H -0.172 -0.001 1.456
H -0.060 2.367 -0.532
H -2.976 -0.570 -2.234
H -1.490 -0.016 -3.057
H 2.172 1.323 -0.015
H 2.295 -0.127 0.967
H 1.499 2.639 2.009
H 1.599 1.182 2.992
H 3.059 1.850 2.264
H 0.856 -0.311 -1.348
H 1.387 -2.404 0.350
H -0.850 -3.884 0.011

Product (Å), 45.3 kcal/mol from the start
C 0.334 0.396 0.625
C -0.519 1.531 0.095
C -1.744 1.105 -0.243
O -2.083 -0.145 0.229
O -2.342 1.248 -1.476
C -1.929 -0.028 -2.047
C 1.804 0.769 0.746
C 2.057 1.775 1.859
C -1.394 -0.830 -0.830
C 0.112 -0.747 -0.428
C 0.330 -2.154 0.053
C -0.752 -2.873 -0.227
O -1.753 -2.174 -0.874
H -0.027 0.037 1.590
H -0.084 2.408 -0.360
H -2.799 -0.527 -2.467
H -1.166 0.147 -2.803
H 2.150 1.173 -0.210
H 2.387 -0.136 0.929
H 1.484 2.689 1.698
H 1.756 1.364 2.823
H 3.110 2.043 1.919
H 0.741 -0.523 -1.295
H 1.216 -2.527 0.538
H -0.976 -3.912 -0.050

Bond lengths, start to saddle to product (Å; atoms in order): C1-C10 5.42, 1.88, 1.57; O4-C9 3.14, 2.02, 1.44


NCSN1CCCC1=O → NC=S.OC1=NCCC1

Start (Å)
N 2.563 -1.373 1.319
C 2.001 -1.569 0.013
S 1.716 -0.071 -1.013
N 0.153 0.377 -0.548
C -1.012 0.147 -1.401
C -2.082 1.029 -0.752
C -1.679 1.055 0.720
C -0.179 0.829 0.707
O 0.587 0.967 1.638
H 2.031 -0.667 1.815
H 3.509 -1.024 1.243
H 2.661 -2.194 -0.588
H 1.034 -2.064 0.083
H -1.288 -0.911 -1.388
H -0.786 0.429 -2.425
H -3.086 0.647 -0.921
H -2.021 2.032 -1.170
H -1.914 1.979 1.240
H -2.124 0.233 1.283

Saddle point (Å), 49.3 kcal/mol above the start
N 3.391 -0.756 0.998
C 2.221 -1.343 0.386
S 1.605 -0.793 -1.072
N -0.002 0.188 -0.615
C -1.056 0.403 -1.601
C -2.198 1.016 -0.775
C -1.944 0.500 0.646
C -0.482 0.167 0.595
O 0.209 -0.172 1.628
H 3.152 -0.019 1.650
H 4.017 -0.360 0.311
H 2.076 -2.399 0.582
H 1.075 -0.722 1.212
H -1.331 -0.556 -2.042
H -0.701 1.057 -2.395
H -3.175 0.737 -1.160
H -2.121 2.102 -0.794
H -2.163 1.217 1.433
H -2.492 -0.419 0.866

Product (Å), 3.3 kcal/mol from the start
N 4.401 -1.425 1.716
C 3.294 -1.157 1.019
S 3.172 -1.191 -0.614
N -0.727 0.446 -1.525
C -2.038 0.982 -1.903
C -2.811 1.230 -0.590
C -2.101 0.310 0.405
C -0.794 0.097 -0.305
O 0.209 -0.474 0.373
H 4.415 -1.349 2.716
H 5.250 -1.653 1.228
H 2.439 -0.901 1.641
H 0.963 -0.596 -0.236
H -2.543 0.254 -2.540
H -1.910 1.891 -2.488
H -3.876 1.029 -0.681
H -2.691 2.268 -0.284
H -1.964 0.740 1.395
H -2.602 -0.651 0.529

Changing bonds at start, saddle and product (Å; atoms numbered as listed): C2-H13 1.09, 1.54, 2.71; S3-N4 1.69, 1.94, 4.33; O9-H13 3.44, 1.11, 0.98


ON(CS)C1=CC1 → O[N+](C[S-])=C1CC1 ([1,5] hydrogen shift)

Start (Å)
O 0.370 1.919 0.171
N -0.053 0.762 -0.540
C 1.028 0.255 -1.356
S 2.526 -0.275 -0.471
C -0.633 -0.155 0.298
C -0.987 -1.379 0.548
C -1.523 -0.298 1.476
H -0.218 2.602 -0.164
H 0.628 -0.573 -1.935
H 1.346 1.045 -2.030
H 1.991 -1.384 0.050
H -1.044 -2.414 0.275
H -2.563 0.007 1.397
H -1.096 -0.188 2.467

Saddle point (Å), 25.4 kcal/mol above the start
O -0.089 2.068 -0.096
N -0.156 0.755 -0.581
C 1.046 0.288 -1.371
S 2.208 -0.655 -0.381
C -0.707 -0.101 0.231
C -0.471 -1.393 0.606
C -1.119 -0.400 1.603
H -0.455 2.599 -0.812
H 0.645 -0.285 -2.204
H 1.503 1.201 -1.737
H 0.857 -1.289 0.425
H -0.786 -2.369 0.285
H -2.185 -0.448 1.784
H -0.519 -0.049 2.434

Product (Å), -4.5 kcal/mol from the start
O 0.833 1.780 0.492
N 0.492 0.620 -0.052
C 1.310 0.207 -1.302
S 2.655 1.338 -1.495
C -0.443 -0.082 0.427
C -1.217 -1.298 0.281
C -1.486 -0.268 1.410
H 1.701 1.994 -0.141
H 1.599 -0.822 -1.099
H 0.583 0.233 -2.112
H -0.755 -2.234 0.560
H -1.934 -1.352 -0.527
H -2.373 0.345 1.330
H -1.191 -0.538 2.413

Bond lengths, start to saddle to product (Å; atoms in order): S4-H11 1.34, 1.70, 5.35; C6-H11 3.02, 1.34, 1.08